[1,2] shift of a group, calculated barrier and reaction energy (gas phase, no zero-point energy; closed-shell steps only; from a machine-learned potential)

barrier, reaction energy in kJ/mol
- BrC1CS1 → Br[S+]1[CH-]C1: 222 ± 8, 150 ± 1
- CC1(C)CSSN(N)C1Br → CC1(C)CS(=S)N(N)C1Br: 146 ± 9, 32 ± 3
- CC[BH-](/C=[NH+]\C)OC → CCC(BOC)NC: 43 ± 2, -83 ± 2
- COC1(PC)CCC=N1 → COC1=[PH](C)CCC=N1: 336 ± 4, 145 ± 3
- COCc1c[n+](C)[c-]n1C → C/N=C1\C(COC)=CN1C: 359 ± 3, 93 ± 3
- CN1CC(=N)C1(O)N=O → CN1CC(=N)C(O)=[N+]1[O-]: 126 ± 9, -80 ± 3
- COCc1c[n+](C)[c-]n1C → COCc1cnc(C)n1C: 256 ± 3, -144 ± 3
- CC1=NP(C)NOC1C → CC1=NP(C)[NH+]([O-])C1C: 215 ± 9, 72 ± 3
- CN1CC(=N)C1(O)N=O → CN1CC(=N)[N+]([O-])=C1O: 61 ± 3, -164 ± 3
- COCc1c[n+](C)[c-]n1C → COCc1cn(C)c(C)n1: 254 ± 3, -139 ± 3